Computed barriers and reaction energies (electronic energies, gas phase; products apart; closed-shell steps only)

C[C@H]1CC[CH2:1][C@H:2]([F:3])[C@H]1OCBr>>C[C@H]1CC[CH:1]=[CH:2][C@H]1OCBr.[FH:3]
broken C1–H4, C2–F3; formed F3–H4
activation energy 64 ± 1 kcal/mol; ΔE 15 ± 1 kcal/mol

C[C@@H]1CCC[C@@H](F)[C@@H:1]1[O:2][CH2:3][Br:4]>>C[C@@H]1CCC[C@@H](F)[C@@H:1]1[Br:4].[O:2]=[CH2:3]
broken C1–O2, C3–Br4; formed C1–Br4
activation energy 67 ± 1 kcal/mol; ΔE 12 ± 1 kcal/mol

C[C@H]1CCC[C@H:1](F)[C@H:2]1[O:3]CBr>>BrC[OH:3].CC1CCC[C:1](F)=[CH:2]1
broken C1–H4, C2–O3; formed O3–H4
activation energy 77 ± 1 kcal/mol; ΔE 17 ± 1 kcal/mol

C[C@H]1CC[CH2:1][C@H:2](F)[C@H:3]1[O:4][CH2:5]Br>>Br[CH3:5].CC(CC/[CH:1]=[CH:2]\F)[CH:3]=[O:4]
broken C1–H6, C2–C3, O4–C5; formed C5–H6
activation energy 113 ± 2 kcal/mol; ΔE 32 ± 1 kcal/mol

* * *

C1C[CH:2](C2CC[CH+:1]2)C1>>C1C[C+:2](C2CC[CH2:1]2)C1
broken C2–H3; formed C1–H3
activation energy 2 ± 1 kcal/mol; ΔE -19 ± 1 kcal/mol

* * *

CCC(CC)([SH:1])[C:2](=O)[CH3:3]>>CCC1(CC)[S:1][C:2]1=O.[CH4:3]
broken S1–H4, C2–C3; formed S1–C2, C3–H4
activation energy 66 ± 1 kcal/mol; ΔE 19 ± 1 kcal/mol

CCC(S)(CC)C([CH3:1])=[O:2]>>CCC(S)(CC)C(=[CH2:1])[OH:2]
broken C1–H3; formed O2–H3
activation energy 69 ± 1 kcal/mol; ΔE 12 ± 1 kcal/mol

CC[C:1](CC)([SH:2])[C:3](C)=O>>CC[C:1](CC)=[S:2].C[CH:3]=O
broken C1–C3, S2–H4; formed C3–H4
activation energy 78 ± 1 kcal/mol; ΔE 25 ± 1 kcal/mol

CC[C:1](C(C)=O)([SH:2])[CH2:3]C>>CC[C:1](C(C)=O)=[S:2].C[CH3:3]
broken C1–C3, S2–H4; formed C3–H4
activation energy 84 ± 1 kcal/mol; ΔE 20 ± 1 kcal/mol

CC[C:3](C(C)=O)([CH2:2][CH3:1])[SH:4]>>CC[C:3](C(C)=O)([CH3:1])[CH2:2][SH:4]
broken C1–C2, C3–S4; formed C1–C3, C2–S4
activation energy 90 ± 1 kcal/mol; ΔE 0 ± 1 kcal/mol

CC[C:1](S)(CC)[C:2](=O)[CH3:3]>>CC[CH:1](S)CC.O=[C:2]=[CH2:3]
broken C1–C2, C3–H4; formed C1–H4
activation energy 91 ± 1 kcal/mol; ΔE 28 ± 1 kcal/mol